Lowest calculated barriers found (electronic energies, gas phase; reactants and products apart; closed-shell steps only; from a machine-learned potential)

**COC1NC1=O.N/C=C(/O)CS**
* CO[C@@H]1N=C1O[C@@](O)(CN)CS, ΔE -17.8 ± 0.8 kcal/mol, Ea = 34.8 ± 0.8 kcal/mol

* * *

**C=C(C)/C(SC)=C(\C)Br**
* CSC1=C(C)CC1(C)Br, ΔE -0.1 ± 0.6 kcal/mol, Ea = 37.6 ± 0.6 kcal/mol
* C=C(Br)C(SC)=C(C)C, ΔE 0.4 ± 0.6 kcal/mol, Ea = 41.6 ± 0.6 kcal/mol
* C=S.CC(C)=C=C(C)Br, ΔE 38.1 ± 0.6 kcal/mol, Ea = 52.1 ± 0.7 kcal/mol
* C=[S+][C-](C(=C)C)C(C)Br, ΔE 30.3 ± 0.7 kcal/mol, Ea = 85.4 ± 2.1 kcal/mol

* * *

**N#CC1(N=O)NN1**
* N#C/C(=N/[O-])[NH+]=N, ΔE -10.7 ± 0.5 kcal/mol, Ea = 33.6 ± 2.1 kcal/mol
* N#CC1(N[O-])N=[NH+]1, ΔE 25.1 ± 2.1 kcal/mol, Ea = 42.4 ± 0.5 kcal/mol

* * *

**CSCSC.OCOCSS**
* CSC(S)SC.OCOCS, ΔE 5.4 ± 0.8 kcal/mol, Ea = 71.1 ± 2.2 kcal/mol

* * *

**PSC1OCCS1**
* PSCCOC=S, ΔE 5.5 ± 0.5 kcal/mol, Ea = 43.1 ± 0.5 kcal/mol
* POCCSC=S, ΔE 7.0 ± 0.5 kcal/mol, Ea = 51.0 ± 0.5 kcal/mol
* PC1OCCSS1, ΔE 7.9 ± 0.5 kcal/mol, Ea = 59.7 ± 0.6 kcal/mol
* O=CSCCSP, ΔE -6.0 ± 0.5 kcal/mol, Ea = 75.0 ± 2.1 kcal/mol
* C=CSC(O)SP, ΔE 11.9 ± 0.5 kcal/mol, Ea = 79.0 ± 0.5 kcal/mol

* * *

**C/C=C/N/C(C)=C\NN**
* C/C=C/N=C(\C)C=N.N, ΔE -14.1 ± 0.6 kcal/mol, Ea = 33.0 ± 0.7 kcal/mol
* CC1=NCC(C)[NH+](N)[CH-]1, ΔE 22.3 ± 0.7 kcal/mol, Ea = 71.9 ± 0.6 kcal/mol

* * *

**Cl[C@@H]1[C@H]2CNN12.S=NC#CCCl**
* ClC[C-]=C=N[S+]1CNN2C(Cl)C21, ΔE -32.3 ± 2.2 kcal/mol, Ea = 41.4 ± 2.2 kcal/mol

* * *

**CCC#CC(C)(N)CC**
* C=C.CCC=C=C(C)N, ΔE 26.2 ± 0.7 kcal/mol, Ea = 59.8 ± 0.7 kcal/mol
* C#CCC.C/C=C(/C)N, ΔE 21.8 ± 0.6 kcal/mol, Ea = 72.1 ± 0.6 kcal/mol
* C=C(C#CCC)CC.N, ΔE 14.2 ± 0.6 kcal/mol, Ea = 73.3 ± 0.6 kcal/mol
* C#CCC.CCC(C)=N, ΔE 18.7 ± 0.6 kcal/mol, Ea = 73.5 ± 0.6 kcal/mol
* C#CCC.C=C(N)CC, ΔE 23.0 ± 0.6 kcal/mol, Ea = 74.3 ± 0.6 kcal/mol
* CC[C@@H]1CC[C@]2(C)[NH2+][C-]12, ΔE 33.0 ± 0.7 kcal/mol, Ea = 80.4 ± 2.1 kcal/mol
* CC/C=C1/NC1(C)CC, ΔE 7.0 ± 0.6 kcal/mol, Ea = 92.1 ± 0.6 kcal/mol